Isomers by computed energy, kcal/mol (gas phase, no zero-point energy; best shapes found)

| isomer | energy |
|---|---|
| CCNNC(C)=S | 0 |
| CC(=S)C(C)NN | 14 ± 1 |
| C[C@@H]1NN[C@]1(C)S | 21 ± 1 |
| C[C@@H]1N[NH2+][C@]1(C)[S-] | 37 ± 1 |
| CC(=[SH+])C(C)N[NH-] | 53 ± 2 |